Computed reactions and barriers (gas phase, electronic energies; products apart)

COC1=C[N:2]([S:3][CH3:4])/C(=[CH:1]\C)O1 → COc1c[n:2]c([CH2:1]C)o1.[S:3]=[CH2:4] (fragmentation): broken N2–S3, C4–H5; formed C1–H5; ΔE -29 ± 3 kJ/mol, barrier 95 ± 3 kJ/mol

COC1=C[N:2]([S:3]C)/C(=C\[CH3:1])O1 → COc1c[n:2]c(C=[CH2:1])o1.C[SH:3] (loss of methanethiol): broken C1–H4, N2–S3; formed S3–H4; ΔE -47 ± 3 kJ/mol, barrier 109 ± 9 kJ/mol